Isomers by computed energy, kJ/mol (gas phase, no zero-point energy; best shapes found; machine-learned potential, ±3 kJ/mol)

CN(C)C/C(C=O)=C/O < CN(C)C/C(C=O)=C\O < CN(C)CC(C=O)C=O
0, 1, 28

---

NC(=O)/C(=C\O)CCF < N/C(O)=C(/C=O)CCF < NC(=O)C(C=O)CCF < NC(=O)/C(=C/O)CCF < N=C(O)C(C=O)CCF
0, 14, 15, 21, 70

---

CC(=O)OC1CO[SiH2]C1 < C[C@@H]1O[C@H]2O[SiH2]C[C@H]2O1 < C[C@@H]1O[SiH2]C[C@@H](C=O)O1 < CC(=O)OC(C=O)C[SiH3] < CC(=O)O/C(=C/O)C[SiH3] < CC1(O)OC=C(C[SiH3])O1
0, 40, 75, 154, 193, 201

---

C/N=C/CC(O)(O)OC#N < C=NCCC(O)(O)OC#N < CN(O)CCC(=O)OC#N < CN1CCC(O)(OC#N)O1
0, 17, 140, 145

---

C=C1CONC1(CC)C(C)=O < C#CC(NCC)(OC)C(C)=O < C#CC(CC)(NOC)C(C)=O
0, 22, 138

---

CC(N)CC(=N)F < C[C@@H](N)[C@H](F)C=N < C[C@@H](N)[C@H]1N[C@H]1F
0, 48, 103